Reactions found by calculation (gas phase, no zero-point energy; reactants and products apart; closed-shell steps only; machine-learned potential)

reactant: CC(C)C[OH:1].C[P:2](C)[CH3:3]
product: CC(C)C[O:1][P:2](C)C.[CH4:3]
bonds: broken O1–H4, P2–C3; formed O1–P2, H4–C3
barrier: 304 ± 3 kJ/mol
reaction energy: -50 ± 3 kJ/mol

reactant: CC(C)[CH2:1][OH:2].CP(C)[CH3:3]
product: CC(C)[CH2:1][CH2:3]P(C)C.[OH2:2]
bonds: broken C1–O2, C3–H4; formed C1–C3, O2–H4
barrier: 393 ± 9 kJ/mol
reaction energy: -43 ± 3 kJ/mol

reactant: C/C(=C/[NH2:2])SN.OCN1C[C:1]1=S
product: C/C(=C/[NH2+:2][C:1]1([S-])CN1CO)SN
bonds: formed C1–N2
barrier: 25 ± 4 kJ/mol
reaction energy: -34 ± 4 kJ/mol

reactant: C[N:4](C)[CH2:3][O:2][C:1](=S)CCN
product: C[N:4](C)[C:1](=S)CCN.[O:2]=[CH2:3]
bonds: broken C1–O2, C3–N4; formed C1–N4
barrier: 160 ± 3 kJ/mol
reaction energy: +44 ± 3 kJ/mol

reactant: CN(C)COC([CH2:1][CH2:3][NH2:4])=[S:2]
product: CN(C)COC(=[CH2:1])[SH:2].[CH2:3]=[NH:4]
bonds: broken C1–C3, N4–H5; formed S2–H5
barrier: 201 ± 3 kJ/mol
reaction energy: +160 ± 3 kJ/mol

reactant: CN(C)COC(=S)[CH2:1]C[NH2:2]
product: CN(C)CO/C([S-])=[CH:1]\C[NH3+:2]
bonds: broken C1–H3; formed N2–H3
barrier: 214 ± 3 kJ/mol
reaction energy: +139 ± 3 kJ/mol

reactant: CN(C)[CH2:4][O:3][C:1](CCN)=[S:2]
product: CN(C)[CH:4]=[O:3].NCC[C:1][SH:2]
bonds: broken C1–O3, C4–H5; formed S2–H5
barrier: 315 ± 3 kJ/mol
reaction energy: +204 ± 3 kJ/mol

reactant: CN(CO[C:1](CCN)=[S:2])[CH3:3]
product: CN1CO[C:1](CCN)([SH:2])[CH2:3]1
bonds: broken C3–H4; formed C1–C3, S2–H4
barrier: 320 ± 3 kJ/mol
reaction energy: -9 ± 3 kJ/mol

reactant: CN(C)C[O:3][C:2](=S)[CH2:1]CN
product: CN(C)C[OH:3].NC[CH:1]=[C:2]=S
bonds: broken C1–H4, C2–O3; formed O3–H4
barrier: 328 ± 3 kJ/mol
reaction energy: +134 ± 3 kJ/mol

reactant: C1CC1CO[C:1](C[SH:3])=[S:2]
product: C1CC1CO[C:1]1([SH:2])C[S:3]1
bonds: broken S3–H4; formed C1–S3, S2–H4
barrier: 152 ± 3 kJ/mol
reaction energy: +59 ± 3 kJ/mol

reactant: S=[C:1](C[SH:3])[O:2]CC1CC1
product: C1CC1C[OH:2].S=[C:1]1C[S:3]1
bonds: broken C1–O2, S3–H4; formed C1–S3, O2–H4
barrier: 221 ± 3 kJ/mol
reaction energy: +129 ± 3 kJ/mol

reactant: SCC(=[S:1])[O:2][CH2:3][CH:4]1CC1
product: C1C[C:4]1=[CH2:3].SCC([SH:1])=[O:2]
bonds: broken O2–C3, C4–H5; formed S1–H5
barrier: 231 ± 3 kJ/mol
reaction energy: +107 ± 3 kJ/mol

reactant: S[CH2:1]C(OCC1CC1)=[S:2]
product: S/[CH:1]=C(/OCC1CC1)[SH:2]
bonds: broken C1–H3; formed S2–H3
barrier: 276 ± 3 kJ/mol
reaction energy: +61 ± 3 kJ/mol

reactant: S=[C:2]([CH2:1]S)[O:3]CC1CC1
product: C1CC1C[OH:3].S=[C:2]=[CH:1]S
bonds: broken C1–H4, C2–O3; formed O3–H4
barrier: 318 ± 3 kJ/mol
reaction energy: +149 ± 3 kJ/mol

reactant: S=[C:2](OCC1CC1)[CH2:1][SH:3]
product: S=[CH:2]OCC1CC1.[CH2:1]=[S:3]
bonds: broken C1–C2, S3–H4; formed C2–H4
barrier: 434 ± 3 kJ/mol
reaction energy: +130 ± 3 kJ/mol

reactant: CS[N:1]1[S+:2]2[O:3][C:4]12[O-]
product: CS[N:1]=[S:2].O=[C:4]=[O:3]
bonds: broken N1–C4, S2–O3, S2–C4
barrier: 129 ± 9 kJ/mol
reaction energy: -86 ± 9 kJ/mol

reactant: C[S:1][N:2]1[S+:3]2[O:4][C:5]12[O-]
product: C[S:1][C:5](=O)[N:2]=[S:3]=[O:4]
bonds: broken S1–N2, S3–C5, O4–C5; formed S1–C5
barrier: 173 ± 2 kJ/mol
reaction energy: -100 ± 2 kJ/mol

reactant: C[C@@H:1]1N2C[C@:2]1([SH:3])CN2
product: C[CH2:1]N1C[C:2](=[S:3])CN1
bonds: broken C1–C2, S3–H4; formed C1–H4
barrier: 248 ± 2 kJ/mol
reaction energy: -58 ± 2 kJ/mol

reactant: C[C@@H]1N2NC[C@@:2]1([SH:3])[CH2:1]2
product: CC1N([CH3:1])NC[C:2]1=[S:3]
bonds: broken C1–C2, S3–H4; formed C1–H4
barrier: 262 ± 2 kJ/mol
reaction energy: -67 ± 2 kJ/mol

reactant: CC(=O)[CH2:1]O.CO/[CH:3]=C/C=[CH2:2]
product: CO[C@@H:3](/C=C\[CH3:2])[C@H:1](O)C(C)=O
bonds: broken C1–H4; formed C1–C3, H4–C2
barrier: 166 ± 2 kJ/mol
reaction energy: -81 ± 2 kJ/mol

reactant: C=[CH:3]/C=[CH:4]/OC.C[C:1](CO)=[O:2]
product: C=[C:3]=C[C@H:4](OC)[C@:1](C)(CO)[OH:2]
bonds: broken C3–H5; formed C1–C4, O2–H5
barrier: 218 ± 2 kJ/mol
reaction energy: +27 ± 2 kJ/mol

reactant: C=C/[CH:3]=[CH:4]/OC.OCC([CH3:1])=[O:2]
product: C=C[CH:3]([O:2]C(CO)=[CH2:1])[CH2:4]OC
bonds: broken C1–H5; formed O2–C3, H5–C4
barrier: 223 ± 2 kJ/mol
reaction energy: +32 ± 2 kJ/mol

reactant: CC(=O)C[OH:1].CO/C=C/[CH:3]=[CH2:2]
product: CO/C=C/[CH:3]([O:1]CC(C)=O)[CH3:2]
bonds: broken O1–H4; formed O1–C3, H4–C2
barrier: 230 ± 2 kJ/mol
reaction energy: -36 ± 2 kJ/mol

reactant: CC(=O)C[OH:1].CO/C=C/[CH:3]=[CH2:2]
product: CO/C=C/[CH2:3][CH2:2][O:1]CC(C)=O
bonds: broken O1–H4; formed O1–C2, H4–C3
barrier: 270 ± 2 kJ/mol
reaction energy: -25 ± 2 kJ/mol

reactant: S=C(CC([NH2:1])=[O:2])OCCl
product: S=C(CC(=[NH:1])[OH:2])OCCl
bonds: broken N1–H3; formed O2–H3
barrier: 196 ± 3 kJ/mol
reaction energy: +50 ± 3 kJ/mol

reactant: O=[C:3]([CH2:1]C(OCCl)=[S:2])[NH2:4]
product: ClCOC(=[CH2:1])[SH:2].O=[C:3]=[NH:4]
bonds: broken C1–C3, N4–H5; formed S2–H5
barrier: 215 ± 3 kJ/mol
reaction energy: +129 ± 3 kJ/mol

reactant: NC([CH2:1]C(=S)OCCl)=[O:2]
product: N/C(=[CH:1]\C(=S)OCCl)[OH:2]
bonds: broken C1–H3; formed O2–H3
barrier: 228 ± 3 kJ/mol
reaction energy: +27 ± 3 kJ/mol

reactant: NC(=O)[CH2:1]C(OCCl)=[S:2]
product: NC(=O)/[CH:1]=C(/OCCl)[SH:2]
bonds: broken C1–H3; formed S2–H3
barrier: 247 ± 3 kJ/mol
reaction energy: +39 ± 3 kJ/mol

reactant: O=C(C[C:1](=S)[O:2]CCl)[NH2:3]
product: ClC[OH:2].O=C1C[C:1](=S)[NH:3]1
bonds: broken C1–O2, N3–H4; formed C1–N3, O2–H4
barrier: 290 ± 3 kJ/mol
reaction energy: +89 ± 3 kJ/mol

reactant: NC(=O)C[C:1](=S)[O:2][CH2:3]Cl
product: Cl[CH:3]=[O:2].NC(=O)C[CH:1]=S
bonds: broken C1–O2, C3–H4; formed C1–H4
barrier: 301 ± 3 kJ/mol
reaction energy: +59 ± 3 kJ/mol